Calculated reaction energies (electronic energies, gas phase; reactants and products apart; closed-shell steps only; machine-learned potential, ±0.03 eV)

reaction, reaction energy (eV)
C=C(Cl)C=O.[C-]#[N+]CC=N>>N=CC[N+]#CC/C(Cl)=C/[O-]  0.88
C=C(Cl)C=O.[C-]#[N+]CC=N>>CC(Cl)([C]/N=C\C=N)C=O  -0.12
C=CC(C)(C)N(O)CO>>C=CC(C)(C)NO.C=O  0.79
C=CC(C)(C)N(O)CO>>CC=C(C)C.O/C=N/O  0.08
C=CC(C)(C)N(O)CO>>CC=C(C)C.O=NCO  0.87
C=CC(C)(C)N(O)CO>>CC1OCN(O)C1(C)C  -0.61
C=CC(C)(C)N(O)CO>>C=CC(C)(C)/N=C/O.O  -1.50
C=CC(C)(C)N(O)CO>>C=CC(C)(C)/N=C\O.O  -1.41
C=CC(C)(C)N(O)CO>>CC1(C)CCOCN1O  -0.53
C=CC(C)(C)N(O)CO>>C=NO.CC(C)=CCO  0.52
CCC1(C)CC=C1Br>>C=C/C(Br)=C(/C)CC  -0.30
CCC1(C)CC=C1Br>>C=C/C(Br)=C(\C)CC  -0.31
CCC1(C)CC=C1Br>>C=C.CC1=C(Br)CC1  1.16
CCC1(C)CC=C1Br>>C.CCC1=CC=C1Br  2.44
BrC1N=NS1>>N#N.S=CBr  -2.59
BrC1N=NS1>>S=N/N=C/Br  0.34
BrC1N=NS1>>Br[C-]1[NH+]2N=S12  0.52
COCC(=O)CC(C)N>>C=C(O)COC.C=CN  1.35
COCC(=O)CC(C)N>>C=C(O)CC(C)N.C=O  0.82
COCC(=O)CC(C)N>>C=C(COC)OC(C)N  0.64
COCC(=O)CC(C)N>>C.COCC(=O)CC=N  0.88
COCC(=O)CC(C)N>>COCC(=O)CCCN  0.13
C#C[C@@H]1O[C@@]1(C)Br>>C#CC(Br)C(C)=O  -0.92
C#C[C@@H]1O[C@@]1(C)Br>>Br.C#CC1OC1=C  1.34
C#C[C@@H]1O[C@@]1(C)Br>>C=C=COC(=C)Br  0.10
C#C[C@@H]1O[C@@]1(C)Br>>C#CC(O)C(=C)Br  -0.22
C#C[C@@H]1O[C@@]1(C)Br>>CC1(Br)C=C=CO1  0.83